Calculated reactions (gas phase, electronic energies; closed-shell steps only)

O=C1C=[C:2]=C([CH3:1])OC1>>O=C1C=[CH:2]C(=[CH2:1])OC1
broken C1–H3; formed C2–H3
barrier 39.5 ± 0.3 kcal/mol

C[C:1]1=C=C[C:2](=O)[CH2:3][O:4]1>>C[C:1]#CC=[C:2]=O.[CH2:3]=[O:4]
broken C1–O4, C2–C3
barrier 41.5 ± 0.4 kcal/mol

CC1=[C:1]=CC(=O)[CH2:2][O:3]1>>CC([C:1]1=CC(=O)[CH2:2]1)=[O:3]
broken C2–O3; formed C1–C2
barrier 42.1 ± 2.0 kcal/mol

CC1=C=CC(=[O:1])[CH2:2]O1>>CC1=C=CC([OH:1])=[CH:2]O1
broken C2–H3; formed O1–H3
barrier 70.3 ± 0.3 kcal/mol

CC1=C=[CH:1]C(=[O:2])CO1>>CC1=C=[C:1]=C([OH:2])CO1
broken C1–H3; formed O2–H3
barrier 76.7 ± 0.6 kcal/mol

CCC[C@@:1]1(C)[CH2:2][C@@H:3]1[F:4]>>CCC/[C:1](C)=[CH:3]/[CH2:2][F:4]
broken C1–C2, C3–F4; formed C2–F4
barrier 62.7 ± 2.1 kcal/mol

CCC[C@:1]1([CH3:2])[C@@H](F)[CH2:3]1>>CCC[C:1](C(F)[CH3:3])=[CH2:2]
broken C1–C3, C2–H4; formed C3–H4
barrier 70.6 ± 0.6 kcal/mol

CCC[C@@:1]1(C)[CH2:2][C@@H:3]1F>>CCC/[C:1](C)=[C:3](/F)[CH3:2]
broken C1–C2, C3–H4; formed C2–H4
barrier 70.9 ± 0.6 kcal/mol

CCC[C@@:1]1(C)[CH2:2][C@@H:3]1F>>CCC[CH:1](C)[C:3](F)=[CH2:2]
broken C1–C2, C3–H4; formed C1–H4
barrier 71.2 ± 0.6 kcal/mol

CN([SiH3])[CH2:1][CH2:2][F:3]>>CN([SiH3])[CH:1]=[CH2:2].[FH:3]
broken C1–H4, C2–F3; formed F3–H4
barrier 63.5 ± 0.4 kcal/mol

CN(C[CH2:2][F:3])[SiH3:1]>>CN(C[CH3:2])[SiH2:1][F:3]
broken Si1–H4, C2–F3; formed Si1–F3, C2–H4
barrier 71.7 ± 0.5 kcal/mol

C[N:1]([SiH3])[CH2:2][CH2:3]F>>C[NH:1][SiH3].F[CH:3]=[CH2:2]
broken N1–C2, C3–H4; formed N1–H4
barrier 73.1 ± 0.4 kcal/mol

CN(C[CH2:2]F)[SiH3:1]>>CN1C[CH:2](F)[SiH2:1]1.[H:3][H:4]
broken Si1–H3, C2–H4; formed Si1–C2, H3–H4
barrier 78.4 ± 0.4 kcal/mol

FCCN([CH3:1])[SiH3:2]>>FCCN1[CH2:1][SiH2:2]1.[H:3][H:4]
broken C1–H3, Si2–H4; formed C1–Si2, H3–H4
barrier 89.9 ± 0.5 kcal/mol

CN([SiH3:1])[CH2:2]CF>>CN1[SiH2:1][CH:2]1CF.[H:3][H:4]
broken Si1–H3, C2–H4; formed Si1–C2, H3–H4
barrier 90.5 ± 0.4 kcal/mol

CC(C)[C@@H:1]1/C(=[CH:2]/N)[C@@H:3]1CN>>CC(C)[C@H:1]1/C(=[CH:3]\CN)[C@@H:2]1N
broken C1–C3; formed C1–C2
barrier 42.1 ± 2.1 kcal/mol

CC(C)[C@H]1[C@@H](CN)/[C:1]1=C\[NH2:2]>>CC(C)[C@H]1[C@@H](CN)[C@H:1]1C=[NH:2]
broken N2–H3; formed C1–H3
barrier 61.4 ± 0.7 kcal/mol

C[CH:1](C)[C@H:2]1[C@@H](CN)/[C:3]1=C\N>>C[C:1](C)=[CH:2]C(CN)/[CH:3]=C/N
broken C1–H4, C2–C3; formed C3–H4
barrier 69.7 ± 0.7 kcal/mol

CC(C)[C@H]1/C(=C/N)[C@H:1]1[CH2:2][NH2:3]>>CC(C)C1/C(=C/N)[CH2:1]1.[CH2:2]=[NH:3]
broken C1–C2, N3–H4; formed C1–H4
barrier 102.5 ± 0.7 kcal/mol